Substituent effects on [R]CC(=O)C=C with hydroxyborane (addition), calculated (gas phase, electronic energies; relative to separate molecules; lowest routes found; ±0.7 kcal/mol)

R = dimethylphosphino: BO.C=CC(=O)CP(C)C → BOC/C=C(\O)CP(C)C

barrier, kcal/mol
BO.C=CC(=O)CC(F)(F)F → BOC/C=C(\O)CC(F)(F)F: 29.0
BO.C=CC(C)=O → BOC/C=C(/C)O: 29.1
BO.C=CC(=O)COC(F)(F)F → BOC/C=C(\O)COC(F)(F)F: 30.3
BO.C=CC(=O)CC(C)=O → BOC/C=C(\O)CC(C)=O: 31.6
BO.C=CC(=O)CP(C)C → BOC/C=C(\O)CP(C)C: 32.5